Calculated reactions, lowest barriers found (gas phase, electronic energies; reactants and products apart; closed-shell steps only; from a machine-learned potential)

**ClCCBr.[SiH4]**

| product | barrier (kcal/mol) | reaction energy (kcal/mol) |
|---|---|---|
| CCCl.[SiH3]Br | 67.3 ± 0.4 | -34.4 ± 0.3 |
| CCBr.[SiH3]Cl | 69.8 ± 0.4 | -36.9 ± 0.3 |
| [H][H].[SiH3]C(Br)CCl | 78.6 ± 0.4 | 6.9 ± 0.3 |
| [H][H].[SiH3]C(Cl)CBr | 79.8 ± 0.4 | 7.7 ± 0.3 |

* * *

**O.[SiH3]CBr**

| product | barrier (kcal/mol) | reaction energy (kcal/mol) |
|---|---|---|
| O[SiH2]CBr.[H][H] | 38.2 ± 0.3 | -18.0 ± 0.3 |
| CBr.O[SiH3] | 47.4 ± 0.3 | -21.0 ± 0.3 |
| Br.OC[SiH3] | 54.7 ± 0.4 | 14.1 ± 0.3 |

* * *

**CO[C@H]1CS[C@@H]1C**

| product | barrier (kcal/mol) | reaction energy (kcal/mol) |
|---|---|---|
| C=CC(CS)OC | 58.9 ± 2.1 | 6.2 ± 0.5 |
| C/C=C/OC.C=S | 61.0 ± 2.1 | 30.3 ± 0.5 |
| CO[C@@H](C)[C@H]1CS1 | 63.1 ± 0.5 | 1.4 ± 0.5 |
| C=COC.CC=S | 64.8 ± 2.1 | 25.1 ± 0.5 |
| COC[C@H]1S[C@@H]1C | 65.8 ± 0.5 | 1.0 ± 0.5 |
| CC1=CCS1.CO | 77.7 ± 0.5 | 18.5 ± 0.5 |

* * *

**C=CCCBr.[SiH4]**

| product | barrier (kcal/mol) | reaction energy (kcal/mol) |
|---|---|---|
| CC([SiH3])CCBr | 53.0 ± 0.4 | -29.8 ± 0.4 |
| [SiH3]CCCCBr | 55.7 ± 2.0 | -30.7 ± 0.4 |
| C=CC([SiH3])CBr.[H][H] | 77.1 ± 0.4 | 6.4 ± 0.4 |
| C=C([SiH3])CCBr.[H][H] | 78.3 ± 0.4 | 5.4 ± 0.4 |